Isomers, calculated energies in kcal/mol (gas phase, no zero-point energy; best shapes found; from a machine-learned potential, ±0.6 kcal/mol)

CNC[Si@@]1(C)C=C(O)O[C@@H]1C  0
CNC[Si@@](C)(C=C=O)[C@@H](C)O  6
CNC[Si@@](C)(C#CO)[C@@H](C)O  34
CNC[Si@@]1(C)/C(=C\O)O[C@@H]1C  34

C=C(C=S)N=C(C)C  0
C=C(C)/N=C(\C)C=S  2
CC(=C=S)N=C(C)C  6
C=C(C)NC(C)=C=S  13

C=C(/C=C(\C)C(C)O)NC=O  0
C=C=C[C@@]1(C)O[C@H](N)O[C@H]1C  23
C=C=C[C@@](C)(OC=N)[C@H](C)O  29

CC[C@]12C=CC[C@H]1OCC2  0
C=C[C@@]1(CC)C=CC[C@H]1O  13
CC[C@]12C=CC[C@H]1O[C@H]2C  13
C=CC(/C=C\CC=O)CC  22
C=CC(C=O)(/C=C\C)CC  22